Calculated barriers (electronic energies, gas phase; relative to separate molecules; from a machine-learned potential)

reactant: C=C=C=C(P)Br
product: CC#CC(=P)Br
barrier: 46.4 ± 0.6 kcal/mol

reactant: C=C=C=C(P)Br
product: C=C=CC(=P)Br
barrier: 47.5 ± 0.4 kcal/mol

reactant: C=C=C=C(P)Br
product: C=C(Br)C#CP
barrier: 49.8 ± 2.0 kcal/mol

reactant: C=C=C=C(P)Br
product: Br.C=C=C=C=P
barrier: 50.0 ± 2.0 kcal/mol

reactant: C=C=C=C(P)Br
product: Br.C#CC#CP
barrier: 52.3 ± 0.4 kcal/mol

reactant: C=C=C=C(P)Br
product: C=CC1=[PH]=C1Br
barrier: 54.8 ± 2.0 kcal/mol

reactant: C=NC1C=COC(C)(C)O1
product: C=N/C=C/C=O.CC(C)=O
barrier: 30.1 ± 0.7 kcal/mol

reactant: C=NC1C=COC(C)(C)O1
product: C#N.CC1(C)OC=CCO1
barrier: 50.4 ± 0.7 kcal/mol

reactant: C=NC1C=COC(C)(C)O1
product: C=NC(O)/C=C\OC(=C)C
barrier: 68.2 ± 0.7 kcal/mol

reactant: C/C=C/C=C=C(C)O
product: C/C(O)=C1/C=CC1C
barrier: 37.6 ± 0.3 kcal/mol

reactant: C/C=C/C=C=C(C)O
product: C/C=C/C=C/C(C)=O
barrier: 42.1 ± 0.3 kcal/mol

reactant: C/C=C/C=C=C(C)O
product: C/C=C/C=C\C(C)=O
barrier: 47.1 ± 0.3 kcal/mol

reactant: C/C=C/C=C=C(C)O
product: CC/C=C\C1=C(O)C1
barrier: 63.1 ± 0.5 kcal/mol

reactant: C/C=C/C=C=C(C)O
product: C=C(O)/C=C\C=C\C
barrier: 63.8 ± 0.3 kcal/mol

reactant: C/C=C/C=C=C(C)O
product: C=C/C=C/C=C(/C)O
barrier: 79.6 ± 0.3 kcal/mol

reactant: C/C=C/C=C=C(C)O
product: C=C=C=C/C=C/C.O
barrier: 81.8 ± 0.5 kcal/mol

reactant: C/C=C/C=C=C(C)O
product: CC(C)/C=C\C#CO
barrier: 85.0 ± 0.3 kcal/mol

reactant: N=CC(O)(F)P.O=c1ncc(=S)oo1
product: N=C[C@](F)(P)O[C@@]1(S)C=NC(=O)OO1
barrier: 43.9 ± 1.0 kcal/mol

reactant: N=CC(O)(F)P.O=c1ncc(=S)oo1
product: N=CC(O)(F)POOC(=S)/C=N\C=O
barrier: 62.5 ± 1.0 kcal/mol

reactant: N=CC(O)(F)P.O=c1ncc(=S)oo1
product: N=C[C@](O)(F)PO[C@H]1N=CC(=S)OO1
barrier: 63.9 ± 1.0 kcal/mol